[1,3] shift of a group, calculated (electronic energies, gas phase; closed-shell steps only; from a machine-learned potential)

(barrier, reaction energy; kcal/mol)
CC/C=C(/S)OC(=N)F>>CC/C=C(/S)NC(=O)F  48.3 ± 0.6  -23.4 ± 0.6
CCSC(=O)SC>>CCOC(=S)SC  61.0 ± 0.5  15.0 ± 0.5
CC/C=C(\S)C(F)=S>>CCC(F)C(S)=C=S  59.3 ± 0.6  10.0 ± 0.6
ClC1=NCNC1>>C=NC1(Cl)CN1  70.0 ± 0.4  27.0 ± 0.4
C=CN1CC(C)=C(O[SiH3])O1>>C=CN1CC1(C)C(=O)O[SiH3]  23.0 ± 2.1  -39.6 ± 0.7
C/N=C(\C)[C@]1(Cl)C[C@H]1S>>CC1=C(Cl)CC(S)N1C  44.8 ± 2.1  -20.7 ± 0.6
C/C=C(\NC)N(C)N>>CN/C(=N\N)C(C)C  72.6 ± 0.6  -20.3 ± 0.6
CC(=S)OC(C)C=O>>CC(=O)SC(C)C=O  42.5 ± 0.6  -12.2 ± 0.6
CC1=CCSCC1=O>>C=CC1(C)SCC1=O  63.0 ± 2.1  17.7 ± 0.6
C=C(CO)C1(C)CO1>>CC1=C(CO)CCO1  58.6 ± 0.3  -23.1 ± 0.3